Isomers by computed energy, kJ/mol (electronic energies, gas phase; best shapes found; ±3 kJ/mol)

isomer,energy
CNC(=S)C(C)C(C)=N,0
C/N=C(/C=C(/C)N)SC,44
CN/C(C)=C\C(=N)SC,49
CN/C(=C\C(C)=N)SC,64
CNC1(/C=C(/C)N)CS1,89
C=NC(/C=C(/C)N)SC,103

---

isomer,energy
C=CC1CC(=O)OC1=O,0
C=CC1=C(O)OC(=O)C1,59
O=C1CC2=CCOC2O1,77
C=CC1C=C(O)OC1=O,87
C=CC(C=C=O)C(=O)O,100
O=C1C[C@H]2C=C[C@@]2(O)O1,103
C=C1OCC=CC(=O)O1,145

---

isomer,energy
C[C@H]1NC[C@@H]2CC[C@@H]21,0
C=NC(C)C1CCC1,58
C/C=N\CC1CCC1,58

---

isomer,energy
C[C@H]1CC[C@@H](NCC=N)O1,0
CCC(C)O/C=N/CC=N,20
CC(O)CC/C=N/CC=N,35
C=CCCC(O)NCC=N,56
C[C@H]1CC[C@@H]([NH2+]C[C-]=N)O1,274